Isomers by computed energy, kcal/mol (gas phase, electronic energies; best shapes found; from a machine-learned potential)

N=C1N=C(/P=[O+]\C=C=C=O)C=C1[S-]  0.0
N=C1N=C(/P=[O+]/C=C=C=O)C=C1[S-]  0.1 ± 2.2
O=C=C=CO/P=C1/C=C2SNC2=N1  0.3 ± 2.2

O=C1C=CSOCS1  0.0
S=C1O[C@@H]2SOC[C@H]12  6.1 ± 0.6
S=C=CC1OCOS1  24.6 ± 0.6
C1=C2OC1SOCS2  50.1 ± 0.6
O=CC1[C]SCOS1  51.2 ± 0.6

CNC(=O)OC(C)(C)C  0.0
C/N=C(/O)OC(C)(C)C  21.7 ± 0.6
COC(=N)OC(C)(C)C  25.2 ± 0.6
CC(C)(C)OC1(O)CN1  45.2 ± 0.6

O=CC1=C(O)CCC=C1  0.0
O=CC1C=CCCC1=O  7.9 ± 0.4
O=C1CC=C[C@@H]2[C@H](O)[C@H]12  21.7 ± 0.4
O=C[C@@H]1[C@H]2C=CC[C@@]12O  26.2 ± 0.4
C=C/C=C\C(C=O)C=O  33.2 ± 0.4
O=C=CC/C=C\C=C/O  37.8 ± 0.4